Lowest calculated barriers found (gas phase, no zero-point energy; from a machine-learned potential, ±0.5 kcal/mol)

**C=NC=C=C(C)S**
- C/C(S)=C1/C=NC1: Ea = 30.1 kcal/mol   ΔE = -9.8 kcal/mol  (ring closure (ring of 4))
- C=[NH+]C=C=C(C)[S-]: Ea = 30.7 kcal/mol   ΔE = +25.3 kcal/mol  ([1,5] hydrogen shift)
- CC#C/C=N\CS: Ea = 36.0 kcal/mol   ΔE = -2.4 kcal/mol  ([1,5] shift of a group)
- C=N/C=C\C(C)=S: Ea = 40.7 kcal/mol   ΔE = -18.9 kcal/mol  ([1,3] hydrogen shift)
- C=N/C=C/C(C)=S: Ea = 42.5 kcal/mol   ΔE = -20.8 kcal/mol  ([1,3] hydrogen shift)
- C=NCC1=C(C)S1: Ea = 54.7 kcal/mol   ΔE = +13.7 kcal/mol
- C=C(S)C1=CN1C: Ea = 60.1 kcal/mol   ΔE = +38.4 kcal/mol
- C=N/C=C\C(=C)S: Ea = 62.8 kcal/mol   ΔE = -14.8 kcal/mol  ([1,3] hydrogen shift)